Calculated relative energies of isomers, kcal/mol (gas phase, no zero-point energy; best shapes found; machine-learned potential, ±0.5 kcal/mol)

CC(=O)CC(=O)F < C/C=C\OC(=O)F < C[C@H]1O[C@@H]1C(=O)F < C[C@H]1O[C@@]2(F)O[C@@H]12
0.0, 11.2, 25.8, 61.6

CC1=NOCS1 < C/C=N/OC=S < C=C1NOCS1 < CC1(N=O)CS1
0.0, 10.8, 19.3, 22.9